Computed barriers and reaction energies (gas phase, electronic energies; relative to the pair in contact; products in contact; closed-shell steps only; ±0.7 kcal/mol)

N=Cc1cc[c:1]([Cl:2])cc1.[Br-:3]>>N=Cc1cc[c:1]([Br:3])cc1.[Cl-:2]
broken C1–Cl2; formed C1–Br3
energy change 6.5 kcal/mol   barrier 37.5 kcal/mol

N=Cc1cc[c:1]([Cl:2])[cH:3][cH:4]1.[Br-:5]>>N=CC(/C=C\[C:1]#[CH:3])=[CH:4]\[Br:5].[Cl-:2]
broken C1–Cl2, C3–C4; formed C4–Br5
energy change 74.8 kcal/mol   barrier 109.3 kcal/mol

N=[CH:1][O:2]c1ccccc1.[Br-:3]>>N=[CH:1][Br:3].c1ccc([O-:2])cc1
broken C1–O2; formed C1–Br3
energy change 32.2 kcal/mol   barrier 52.4 kcal/mol

N=C[O:1][c:2]1ccccc1.[Br-:3]>>N=C[O-:1].c1cc[c:2]([Br:3])cc1
broken O1–C2; formed C2–Br3
energy change 26.3 kcal/mol   barrier 56.4 kcal/mol

CO[C:3](=O)[CH:1]=[NH:2].[Cl-:4]>>CO[C-:3]=O.[CH:1]#[N:2].[ClH:4]
broken C1–C3, N2–H5; formed H5–Cl4
energy change 42.9 kcal/mol   barrier 54.6 kcal/mol

N=CC(=O)[O:1][CH3:2].[Cl-:3]>>N=CC(=O)[O-:1].[CH3:2][Cl:3]
broken O1–C2; formed C2–Cl3
energy change 9.1 kcal/mol   barrier 65.6 kcal/mol

CO[C:2](=O)[CH:1]=N.[Cl-:3]>>CO[C-:2]=O.N=[CH:1][Cl:3]
broken C1–C2; formed C1–Cl3
energy change 59.0 kcal/mol   barrier 80.9 kcal/mol

N=Cc1cc[c:1]([C:2](F)(F)F)cc1.[Cl-:3]>>F[C-:2](F)F.N=Cc1cc[c:1]([Cl:3])cc1
broken C1–C2; formed C1–Cl3
energy change 61.5 kcal/mol   barrier 77.0 kcal/mol